Calculated start, saddle point and product (gas phase, electronic energies; machine-learned potential, ±0.5 kcal/mol)

C=CC(O)PO → C/C=C\O.O=P

Start (Å)
C -0.38 0.69 -1.47
C 0.58 0.25 -0.64
C 0.41 -0.87 0.32
O -0.64 -1.77 -0.03
P -0.02 -0.21 2.02
O -1.17 0.89 1.67
H -0.20 1.53 -2.12
H -1.34 0.19 -1.52
H 1.53 0.77 -0.59
H 1.36 -1.40 0.45
H -0.50 -2.04 -0.94
H 1.15 0.59 2.04
H -1.01 1.35 0.83

Saddle point (Å), 26 kcal/mol above the start
C -0.49 0.85 -1.02
C 0.63 0.13 -0.56
C 0.50 -1.03 0.24
O -0.57 -1.91 -0.01
P -0.03 -0.04 1.90
O -1.17 0.89 1.46
H -0.29 1.74 -1.60
H -1.34 0.28 -1.38
H 1.60 0.61 -0.54
H 1.42 -1.54 0.50
H -0.72 -1.94 -0.96
H 1.17 0.77 1.87
H -0.94 1.16 0.13

Product (Å), 10 kcal/mol from the start
C -0.19 0.83 -1.12
C 0.79 -0.06 -0.42
C 0.46 -1.29 0.05
O -0.78 -1.81 0.03
P 0.03 0.23 2.00
O -1.43 0.32 1.66
H 0.29 1.76 -1.44
H -0.59 0.33 -2.00
H 1.83 0.21 -0.38
H 1.21 -1.98 0.41
H -1.42 -1.11 0.24
H 0.63 1.45 1.48
H -1.03 1.09 -0.48

Changing bonds at start, saddle and product (Å; atoms numbered as listed): C3–P5 1.87, 2.01, 2.51; O6–H13 0.97, 1.38, 2.30; C1–H13 2.47, 1.27, 1.09


CC1(N)CCC(=N)NC1 → CCC(=N)NCC(C)=N

Start (Å)
C -1.87 0.57 1.39
C -0.79 -0.07 0.54
N -1.05 -1.51 0.50
C 0.59 0.30 1.08
C 1.72 -0.25 0.21
C 1.53 0.04 -1.25
N 2.56 0.23 -1.99
N 0.22 -0.06 -1.70
C -0.88 0.45 -0.88
H -2.86 0.34 0.98
H -1.75 1.65 1.43
H -1.84 0.18 2.40
H -0.42 -1.96 -0.16
H -0.87 -1.93 1.41
H 0.67 1.39 1.13
H 0.70 -0.07 2.11
H 2.69 0.13 0.51
H 1.76 -1.34 0.32
H 2.29 0.38 -2.96
H 0.13 0.17 -2.68
H -1.81 0.12 -1.33
H -0.88 1.55 -0.85

Saddle point (Å), 106 kcal/mol above the start
C -1.90 0.49 1.44
C -1.08 -0.25 0.43
N -1.22 -1.63 0.29
C 0.83 0.13 1.11
C 1.84 -0.36 0.09
C 1.53 0.03 -1.33
N 2.51 0.24 -2.13
N 0.19 -0.01 -1.71
C -0.87 0.50 -0.87
H -2.94 0.44 1.12
H -1.61 1.54 1.54
H -1.83 0.01 2.42
H -0.09 -0.96 0.82
H -1.65 -1.97 1.15
H 0.71 1.21 1.13
H 1.01 -0.25 2.11
H 2.85 -0.02 0.31
H 1.86 -1.45 0.10
H 2.18 0.46 -3.07
H 0.06 0.20 -2.68
H -1.81 0.38 -1.42
H -0.75 1.57 -0.64

Product (Å), 15 kcal/mol from the start
C -2.63 -0.95 0.92
C -1.58 -0.87 -0.15
N -1.17 -1.84 -0.87
C 1.97 1.57 1.01
C 1.74 0.13 0.55
C 1.38 0.06 -0.91
N 2.27 -0.36 -1.73
N 0.14 0.56 -1.28
C -0.99 0.51 -0.38
H -3.44 -0.25 0.70
H -2.21 -0.66 1.88
H -3.04 -1.95 1.00
H 1.09 2.19 0.87
H -1.65 -2.70 -0.63
H 2.78 2.02 0.43
H 2.26 1.60 2.06
H 2.65 -0.45 0.67
H 0.97 -0.34 1.16
H 1.91 -0.35 -2.69
H -0.11 0.29 -2.22
H -1.78 1.14 -0.78
H -0.72 0.94 0.58

Changing bonds at start, saddle and product (Å; atoms numbered as listed): C2–C4 1.53, 2.06, 4.46; N3–H13 1.01, 1.41, 4.94; C4–H13 2.78, 1.46, 1.09